Isomers by computed energy, eV (gas phase, electronic energies; best shapes found; ±0.03 eV)

| isomer | energy |
|---|---|
| C=C(C)/C(C)=C(\C)C=N | 0.00 |
| C=C(C)C(=C)/C(C)=C/N | 0.08 |
| C=C(C)/C(=C\C)CC=N | 0.19 |
| C=C(C)C1=C(C)C(N)C1 | 0.30 |
| C=C1C(=C(C)C)CC1N | 0.39 |
| C=C=C(C[CH-][NH3+])C(=C)C | 3.53 |

---

| isomer | energy |
|---|---|
| COCN(N)CC=O | 0.00 |
| COCN(N)/C=C\O | 0.09 |
| COCN(N)/C=C/O | 0.34 |